Computed activation energies (gas phase, electronic energies; ±0.8 kcal/mol)

Reactant: COS(=O)(=O)OCc1ccco1
Product: C=C1OC=CC1OS(=O)(=O)OC
Barrier: 31.3 kcal/mol

* * *

Reactant: CC/C(=N/C(C)=N)N(C)C
Product: C=[N+](C)[C-](CC)/N=C(/C)N
Barrier: 27.8 kcal/mol